[R]CC(=O)Cl with 1,3-butadiene ([4+2] cycloaddition): computed barriers against R (electronic energies, gas phase; relative to separate molecules; lowest routes found; ±0.7 kcal/mol)

R = bromo: C=CC=C.O=C(Cl)CBr → ClC1(CBr)CC=CCO1

| R | barrier (kcal/mol) | reaction energy (kcal/mol) |
|---|---|---|
| fluoro | 26 | -22 |
| 4-pyridyl | 27 | -21 |
| bromo | 28 | -22 |
| difluoromethyl | 29 | -21 |
| trifluoromethyl | 30 | -20 |
| cyclopropyl | 30 | -18 |
| vinyl | 30 | -20 |
| silyl | 32 | -17 |
| aminomethyl | 32 | -17 |